Calculated reaction energies (gas phase, no zero-point energy; relative to separate molecules; products apart, ions in contact; closed-shell steps only)

CCC1=C2CC12.CCC1C=NC1
→ CCC1=CC[C@@H]1[C@H]1N=C[C@@H]1CC: ΔE -73.3 ± 0.8 kcal/mol

---

CC[C@@]1(Br)C[C@H](C)N1
→ CCC1=[NH+]C(C)C1.[Br-]: ΔE 5.4 ± 0.6 kcal/mol

---

CCC(C)(O)/C=C(/C)Cl
→ C/C(O)=C/C(C)Cl.C=C: ΔE 22.3 ± 0.6 kcal/mol
→ C=C(/C=C(/C)Cl)CC.O: ΔE 13.2 ± 0.6 kcal/mol
→ CCC(C)=C=C(C)Cl.O: ΔE 24.3 ± 0.6 kcal/mol
→ C/C=C(C)/C=C(/C)Cl.O: ΔE 11.7 ± 0.6 kcal/mol
→ C=C(C)Cl.CCC(C)=O: ΔE 9.3 ± 0.6 kcal/mol
→ C=C(Cl)/C=C(/C)CC.O: ΔE 14.1 ± 0.6 kcal/mol
→ C.CCC(=O)/C=C(/C)Cl: ΔE 7.0 ± 0.6 kcal/mol
→ CC.CC(=O)/C=C(/C)Cl: ΔE 9.4 ± 0.6 kcal/mol

---

C=C=C(N)C(=S)C(S)(Br)C=S
→ C=C1C(=[NH2+])C(=S)[C@@](S)(Br)[C@@H]1[S-]: ΔE -18.6 ± 2.2 kcal/mol
→ C=C1C(=[NH2+])C(=S)[C@@](S)(Br)[C@H]1[S-]: ΔE -18.1 ± 2.2 kcal/mol
→ C=C1[SH+]C(Br)(C=S)C([S-])=C1N: ΔE 0.3 ± 0.8 kcal/mol
→ C=C[C@@]1(N)S[C@@](Br)(C=S)C1=S: ΔE -15.4 ± 0.8 kcal/mol
→ C#C[C@@]1(N)SC[C@@](S)(Br)C1=S: ΔE -9.3 ± 0.8 kcal/mol

---

C=C(OCO)C(N)(CO)ON
→ C=C(O)C(N)(CO)ON.C=O: ΔE 14.8 ± 0.8 kcal/mol
→ C=O.CC(=O)C(N)(CO)ON: ΔE 6.0 ± 0.8 kcal/mol
→ C#CC(N)(CO)ON.OCO: ΔE 35.4 ± 0.8 kcal/mol

---

OC#C[C-]1C2=N[S+]21
→ N#CC(=S)C#CO: ΔE -84.9 ± 0.5 kcal/mol